Calculated reactions, lowest barriers found (electronic energies, gas phase; products apart; machine-learned potential)

reaction, barrier, reaction energy (eV)
CS[C@@]1(CN)N[C@@]1(O)C=O -> CSC(N)(CN)C(=O)C=O | 1.43 ± 0.03 | -0.59 ± 0.03
CS[C@@]1(CN)N[C@@]1(O)C=O -> CS/C(CN)=[NH+]\C(O)=C/[O-] | 1.88 ± 0.09 | +0.43 ± 0.03
CS[C@@]1(CN)N[C@@]1(O)C=O -> CSC1(CN)N=C1C=O.O | 2.87 ± 0.03 | +1.30 ± 0.03
CS[C@@]1(CN)N[C@@]1(O)C=O -> CS/C(=C\N)C(N)(O)C=O | 3.01 ± 0.03 | -0.74 ± 0.03